Computed reactions, easiest found (electronic energies, gas phase; relative to separate molecules; ±3 kJ/mol)

{"reactant": "C=C/C=C/OC.N#CCC=N", "reactions_kj_mol": [{"product": "COC=C=CCC(=N)CC=N", "barrier": 203, "reaction_energy": 44, "type": "addition"}, {"product": "CO/C=C/C(C)/N=C/CC#N", "barrier": 212, "reaction_energy": -70, "type": "addition"}, {"product": "COC/C=C/CC(=N)CC#N", "barrier": 292, "reaction_energy": -87, "type": "addition"}]}